Computed reactions and their energies (gas phase, electronic energies; reactants and products apart; machine-learned potential)

O=C1NBC=C(F)C1=O
- O=C1C(F)=CBN=C1O: ΔE 23.6 ± 0.7 kcal/mol
- O=C=[NH+][BH-]1C=C(F)C1=O: ΔE 55.8 ± 0.7 kcal/mol
- O=C1NB2CC2(F)C1=O: ΔE 55.7 ± 0.7 kcal/mol
- F.O=C1C#CBNC1=O: ΔE 58.0 ± 0.6 kcal/mol
- O=C1NBC2OC1=C2F: ΔE 75.5 ± 0.6 kcal/mol
- O=C1N2BC=C(F)C12O: ΔE 50.4 ± 0.7 kcal/mol
- O=C=NB/C=C(/F)C=O: ΔE 13.5 ± 0.6 kcal/mol
C[C@H]1CCN[C@](C)(O)S1
- CC(=O)NCCC(C)S: ΔE -6.8 ± 0.6 kcal/mol
- C/C(O)=N/CCC(C)S: ΔE 7.2 ± 0.6 kcal/mol
- CC(=O)SC(C)CCN: ΔE 0.7 ± 0.7 kcal/mol
- CC1=NCCC(C)S1.O: ΔE 5.7 ± 0.7 kcal/mol
- C.CC1CCNC(=O)S1: ΔE -5.2 ± 0.6 kcal/mol
C=C(N)C=C=N.Clc1coc(Cl)n1
- N=C=C[C@]1(N)C[C@]2(Cl)N=C(Cl)[C@H]1O2: ΔE -16.1 ± 0.9 kcal/mol
- N=C=C[C@]1(N)C[C@H]2O[C@]1(Cl)N=C2Cl: ΔE -15.8 ± 0.9 kcal/mol
- N=C1C=C(N)C[C@]2(Cl)N=C(Cl)O[C@H]12: ΔE -50.7 ± 0.9 kcal/mol
- C=C(N)/C=C(/[NH-])C1OC(Cl)=[N+]=C1Cl: ΔE 20.0 ± 2.2 kcal/mol
- C=C(C=C=N)NC1(Cl)COC(Cl)=N1: ΔE -14.3 ± 0.9 kcal/mol
C[C@H]1C=C=N[C@@H](N)C1
- CC(CC#N)CC=N: ΔE -43.0 ± 0.6 kcal/mol
- C[C@@H]1C[C@@H](N)[C@@H]1C#N: ΔE -35.8 ± 0.6 kcal/mol
C/C(CS)=N/C(=O)C=S
- CC1(/N=C(\O)C=S)CS1: ΔE 5.7 ± 0.6 kcal/mol
- CC(=C/S)/N=C(\O)C=S: ΔE 7.1 ± 0.6 kcal/mol
C=C=C(Cl)OCCC
- C=CC.C=CC(=O)Cl: ΔE -19.5 ± 0.6 kcal/mol
- C=C[C-](Cl)/[O+]=C/CC: ΔE 21.7 ± 2.1 kcal/mol
- CC#CCl.CCC=O: ΔE 7.5 ± 0.6 kcal/mol
- C=C(CCC)C(=O)Cl: ΔE -46.0 ± 0.6 kcal/mol
O=NC(=C=S)C1=C(Br)C1
- [S+]#CC1=C2CC2(Br)O[N-]1: ΔE 24.4 ± 2.1 kcal/mol
- [S+]#CC1=C=C(Br)CO[N-]1: ΔE 11.7 ± 2.1 kcal/mol
CC(C)[SiH](C)/C([SiH3])=C/S
- CC(C)[SiH](C)C(=[SiH2])C=S.[H][H]: ΔE 44.0 ± 0.6 kcal/mol
- CC(C)[Si@H](C)[C@H]([SiH3])C=S: ΔE -2.0 ± 0.6 kcal/mol
- CC(C)[Si@H](C)[C@@H]([SiH3])C=S: ΔE -2.2 ± 0.6 kcal/mol
- CC(C)[Si](C)=C=CS.[SiH4]: ΔE 59.2 ± 0.6 kcal/mol
- C=[SiH]C(C)C.[SiH3]/C=C\S: ΔE 57.6 ± 0.6 kcal/mol
- C[C@H]1C[C@@H](S)[C@H]([SiH3])[Si@@H]1C: ΔE -12.9 ± 0.6 kcal/mol
- C[SiH]=C(C)C.[SiH3]/C=C\S: ΔE 54.5 ± 0.6 kcal/mol